Computed reactions, easiest found (gas phase, electronic energies; products apart; closed-shell steps only; ±1.8 kJ/mol)

{"reactant": "C[Si](C)(C)CS", "reactions_kj_mol": [{"product": "CS[Si](C)(C)C", "barrier": 257, "reaction_energy": -66}, {"product": "C=[Si](C)C.CS", "barrier": 391, "reaction_energy": 223, "type": "loss of methanethiol"}, {"product": "C.C=[Si](C)CS", "barrier": 399, "reaction_energy": 223, "type": "loss of methane"}]}